Calculated barriers for different R in [R]C=CC#N with methyl vinyl ether ([4+2] cycloaddition) (gas phase, no zero-point energy; relative to separate molecules; lowest routes found; ±0.7 kcal/mol)

R = difluoromethyl: C=COC.N#C/C=C\C(F)F → CO[C@@H]1C[C@H](C(F)F)C=C=N1

| R | barrier (kcal/mol) | reaction energy (kcal/mol) |
|---|---|---|
| H | 30 | 13 |
| bromo | 31 | 10 |
| acetoxy | 31 | 13 |
| chloro | 32 | 11 |
| ethyl | 34 | 15 |
| difluoromethyl | 34 | 11 |